[1,3] hydrogen shift: 25 computed examples (electronic energies, gas phase; closed-shell steps only)

barrier, reaction energy in kcal/mol
- CC1COC=C(O)O1 → CC1COCC(=O)O1: 53.5 ± 0.3, -19.9 ± 0.3
- CCC(COC)/C(O)=C(\N)S → CCC(COC)/C(O)=C(\[NH3+])[S-]: 35.0 ± 0.8, +12.9 ± 0.8
- CC(N)OC1(CC=S)CC1 → CC(N)OC1(/C=C/S)CC1: 65.1 ± 0.7, +1.5 ± 0.7
- CN(PC=N)C(C)(N)NO → CN(/P=C/N)C(C)(N)NO: 64.6 ± 0.7, -2.4 ± 0.7
- CN(PC=N)C(C)(N)NO → CN(PC=N)C(C)([NH3+])[N-]O: 53.6 ± 0.8, +48.1 ± 0.7
- C=C(S)O/C(CC)=C(\C)Cl → CC/C(OC(C)=S)=C(/C)Cl: 48.8 ± 0.7, -14.8 ± 0.7
- C=NP(O)C(=C)O → C=[NH+]P([O-])C(=C)O: 30.5 ± 0.5, +6.4 ± 0.5
- C=CC/C=C(\N)C(=C)N → C=CCCC(=N)C(=C)N: 67.2 ± 0.6, -3.7 ± 0.6
- C/N=C1/CC1N=O → C/N=C1/C/C1=N/O: 57.2 ± 0.5, +0.1 ± 0.5
- FC(CS)N=S → F/C(CS)=N/S: 52.3 ± 2.0, -20.2 ± 2.0
- CC/C(CF)=C(/S)NC → CC/C(CF)=C(/[S-])[NH2+]C: 28.4 ± 0.6, +14.0 ± 0.6
- CCC(C)(CN)/C(C)=C(\C)N → CC[C@](C)(CN)[C@H](C)C(C)=N: 65.8 ± 0.8, -6.9 ± 0.8
- CC1=C(N)C1(C)C(N)=O → CC1=C(N)C1(C)C(=N)O: 45.8 ± 0.6, +12.2 ± 0.6
- [BH3-]/[NH+]=C\COC(F)(F)F → BNCCOC(F)(F)F: 27.9 ± 0.6, -33.1 ± 0.6
- C[C@H]1[Si@H](C)NC(=S)[C@]1(Cl)C#N → C[C@H]1[Si@H](C)N=C(S)[C@]1(Cl)C#N: 42.0 ± 0.8, +12.8 ± 0.8
- CC(N)/C(=C\CN)CN → CC(N)/C(=[C-]\C[NH3+])CN: 68.7 ± 0.6, +62.7 ± 0.6
- C=C=C/C(O)=C\C(C)=O → C=C=CC(=O)CC(C)=O: 57.8 ± 0.4, -4.6 ± 0.4
- CC(=S)ON → C=C(S)ON: 64.8 ± 0.3, +17.6 ± 0.4
- C[C@H](O)[Si@]1(S)O[C@@H]1CN → C[C@H](O)[Si@]1(S)O[C-]1C[NH3+]: 71.9 ± 0.6, +64.5 ± 0.7
- CN(C=O)C(O)=C=N → CN(C=O)C(=O)C=N: 37.5 ± 0.6, -33.8 ± 0.6
- CC1(N)C=C(N)N1 → CC1(N)CC(N)=N1: 79.3 ± 0.5, -14.3 ± 0.5
- O/C=C(\CO)CBr → O=CC(CO)CBr: 65.6 ± 0.5, -2.6 ± 0.5
- CNC/C=C(/C)N → [CH2-]/C([NH3+])=C/CNC: 78.7 ± 0.5, +57.6 ± 0.5
- O=N[C@]1(S)N=NC[C@H]1S → O=N[C@]1([S-])[NH+]=NC[C@H]1S: 32.9 ± 0.6, +15.9 ± 0.6
- CC(=O)/[NH+]=C\O → C=C(O)/[NH+]=C\O: 76.5 ± 0.5, +15.2 ± 0.4